Calculated reactions, lowest barriers found (gas phase, electronic energies; products apart; closed-shell steps only; from a machine-learned potential)

{
  "reactant": "O[C@@]1([C@@H](F)S)CC1=S",
  "reactions_kcal_mol": [
    {
      "product": "C=C(S)C(=O)C(F)S",
      "barrier": 13.8,
      "reaction_energy": -26.7,
      "error": 0.6
    },
    {
      "product": "C=C1S[C@]1(O)[C@@H](F)S",
      "barrier": 17.8,
      "reaction_energy": -12.0,
      "error": 0.6,
      "type": "[1,3] shift of a group"
    },
    {
      "product": "O[C@@]1(CC=S)S[C@@H]1F",
      "barrier": 45.3,
      "reaction_energy": -20.4,
      "error": 0.6
    },
    {
      "product": "FC=S.OC1=C(S)C1",
      "barrier": 47.5,
      "reaction_energy": 36.2,
      "error": 0.6
    },
    {
      "product": "F.OC1(C=S)CC1=S",
      "barrier": 51.2,
      "reaction_energy": 8.7,
      "error": 0.6,
      "type": "loss of hydrogen fluoride"
    },
    {
      "product": "C[C@]1(O)C(=S)S[C@@H]1F",
      "barrier": 57.3,
      "reaction_energy": -34.7,
      "error": 0.6
    }
  ]
}

{
  "reactant": "OC[C@H]1CC[C@@H](C2CC2)CC1",
  "reactions_kcal_mol": [
    {
      "product": "C=CC[C@H]1CC[C@@H](CO)CC1",
      "barrier": 71.8,
      "reaction_energy": -5.2,
      "error": 2.1
    },
    {
      "product": "CCC=C1CCC(CO)CC1",
      "barrier": 78.0,
      "reaction_energy": -8.6,
      "error": 2.0
    }
  ]
}